Ring opening, calculated (gas phase, electronic energies)

barrier, reaction energy in eV
COC(=O)[C@H]1N[C@@H]1c1cccs1>>CO/C([O-])=C/[NH+]=C/c1cccs1  1.46 ± 0.04  0.23 ± 0.04
N[C@H]1N[C@@H]1Br>>N/C=[NH+]/[CH-]Br  1.56 ± 0.02  1.13 ± 0.02
CC(=O)[C@H]1N[C@@H]1[N+](=O)[O-]>>CC(=O)/C=[NH+]/C=[N+]([O-])[O-]  1.63 ± 0.03  0.13 ± 0.03
COC(=O)[C@H]1N[C@H]1C#N>>CO/C([O-])=C\[NH+]=C\C#N  1.72 ± 0.03  0.25 ± 0.03
CS[C@H]1N[C@@H]1CCl>>CS/C=[NH+]/[CH-]CCl  1.73 ± 0.02  0.69 ± 0.02
COc1ccc([C@H]2N[C@@H]2C2CC2)cc1>>COc1ccc(/C=[NH+]/[CH-]C2CC2)cc1  1.75 ± 0.04  0.69 ± 0.04
O=C(O)[C@H]1N[C@@H]1C1CCC1>>[O-]/C(O)=C\[NH+]=C\C1CCC1  1.89 ± 0.03  0.39 ± 0.03
C/C=C(/[C@H](O)Br)[C@@]1(N)CN1>>C=[NH+][C-](N)/C(=C\C)C(O)Br  1.92 ± 0.03  0.74 ± 0.03
CC(C)(C)[C@H]1N[C@@H]1Oc1ccccc1>>CC(C)(C)[CH-]/[NH+]=C/Oc1ccccc1  1.93 ± 0.04  1.32 ± 0.04
N#Cc1ccc([C@H]2N[C@@H]2CO)cc1>>N#Cc1ccc([CH-]/[NH+]=C\CO)cc1  2.14 ± 0.04  0.68 ± 0.04